Calculated reactions, lowest barriers found (electronic energies, gas phase; products apart; closed-shell steps only; from a machine-learned potential)

From CC[C@H]1S[C@@H](C)[C@H]1C

| product | reaction energy (kJ/mol) | barrier (kJ/mol) |
|---|---|---|
| C/C=C\C.CCC=S | 114 ± 2 | 239 ± 9 |
| C/C=C/[C@H](C)[C@H](C)S | 16 ± 2 | 239 ± 9 |
| C/C=C\CC.CC=S | 116 ± 2 | 240 ± 9 |
| C[C@H]1[C@@H](C)CS[C@H]1C | -59 ± 2 | 346 ± 2 |

From C/C=C/C(C)(O)CNC

| product | reaction energy (kJ/mol) | barrier (kJ/mol) |
|---|---|---|
| C=NC.CC/C=C(\C)O | 89 ± 3 | 239 ± 3 |
| CC[C@H]1O[C@]1(C)CNC | 54 ± 3 | 328 ± 3 |
| CC=C=C(C)CNC.O | 120 ± 3 | 353 ± 3 |
| C=CC.CNCC(C)=O | 63 ± 3 | 384 ± 3 |
| C.C/C=C/C(=O)CNC | 39 ± 3 | 387 ± 3 |

From S=C(Cl)C#CC#CNBr

| product | reaction energy (kJ/mol) | barrier (kJ/mol) |
|---|---|---|
| ClC1=C=C(C#CNBr)S1 | 252 ± 3 | 257 ± 3 |
| ClC1=C(C#C/C=N\Br)S1 | 48 ± 3 | 265 ± 3 |

From C=N/C(=C(\O)NC)N(C)O

| product | reaction energy (kJ/mol) | barrier (kJ/mol) |
|---|---|---|
| C=NC(=N\C)/C(O)=N/C.O | -102 ± 3 | 68 ± 3 |
| C=NC(=N/C)/C(O)=N/C.O | -96 ± 3 | 77 ± 3 |
| CNC(=O)/C(NC)=[N+](\C)[O-] | -105 ± 3 | 137 ± 3 |
| C=N/C(=C(\[O-])[NH2+]C)N(C)O | 54 ± 3 | 162 ± 3 |
| C/N=C(O)/C(=N/C)N(C)O | -12 ± 3 | 213 ± 3 |